Lowest calculated barriers found (electronic energies, gas phase; reactants and products apart; closed-shell steps only; from a machine-learned potential, ±0.8 kcal/mol)

reaction, barrier, reaction energy (kcal/mol)
CC(N)CSO.CO/N=C/SN -> CON[C@H](OSC[C@@H](C)N)SN | 41.6 | -3.3
CS/C(N)=C1\OCCN1C -> CN1CCOC1=C=N.CS | 68.3 | 39.7